Computed reactions and their energies (gas phase, no zero-point energy; reactants and products apart; closed-shell steps only; from a machine-learned potential)

# OCCB1N=CC2=C(O)C12
- OCC[BH-]1N=CC2=C1C2=[OH+]: ΔE = +71 ± 3 kJ/mol  ([1,2] hydrogen shift)
- O=C=C1C=NB(CCO)C1: ΔE = -257 ± 3 kJ/mol
- [O+]#Cc1c[nH][b-](CCO)c1: ΔE = -235 ± 3 kJ/mol

* * *

# C=CO.CC(=O)NC1=CC1
- C=C(CCC=O)NC(C)=O: ΔE = -285 ± 3 kJ/mol
- C=COC(C)(O)NC1=CC1: ΔE = +8 ± 3 kJ/mol  (addition)
- CC(=O)/N=C1\C[C@@H]1[C@@H](C)O: ΔE = -135 ± 3 kJ/mol  (addition)
- C/C(=N/C1=CC1)OC(C)O: ΔE = -20 ± 3 kJ/mol  (addition)

* * *

# C=CCC1=CC1.C=[O+][O-]
- C=CC[C@@]12COO[C@@H]1C2: ΔE = -369 ± 2 kJ/mol  ([3+2] cycloaddition)
- C1=C(CC2CCOO2)C1: ΔE = -283 ± 2 kJ/mol  ([3+2] cycloaddition)
- C=CCC1=CC1COO: ΔE = -228 ± 2 kJ/mol  (addition)

* * *

# CC1CC=C1F.O=c1nno[nH]1
- C[C@@H]1C[C@H](Oc2nnon2)[C@H]1F: ΔE = -131 ± 4 kJ/mol  (addition)
- C[C@@H]1C=C[C@]1(F)[C@@]1(O)N=NON1: ΔE = -30 ± 4 kJ/mol  (addition)
- CC1=C(F)C(N2NONC2=O)C1: ΔE = -10 ± 4 kJ/mol  (addition)

* * *

# NC(=S)/C=C\Cl
- N=C(S)/C=C\Cl: ΔE = +53 ± 2 kJ/mol  ([1,3] hydrogen shift)
- NC(S)=C=CCl: ΔE = +132 ± 2 kJ/mol  ([1,3] hydrogen shift)
- NC1=C(CCl)S1: ΔE = +178 ± 2 kJ/mol
- N=C1SC1CCl: ΔE = +68 ± 2 kJ/mol
- N=C1CC(Cl)S1: ΔE = +23 ± 2 kJ/mol
- C=C(Cl)C(N)=S: ΔE = -5 ± 2 kJ/mol

* * *

# CSC1=CC1.c1cc[nH]c1
- CSC1(C2C=CC=N2)CC1: ΔE = -141 ± 3 kJ/mol  (addition)
- CSC1(C2C=CN=C2)CC1: ΔE = -122 ± 3 kJ/mol  (addition)
- CS[C@@H]1C[C@H]1[C@@H]1C=CN=C1: ΔE = -120 ± 3 kJ/mol  (addition)
- CS[C@@H]1C[C@H]1[C@H]1C=CN=C1: ΔE = -120 ± 3 kJ/mol  (addition)
- CSC1(C2C=CNC2)C=C1: ΔE = +18 ± 3 kJ/mol  (addition)
- CS[C@@H]1C[C@H]1n1cccc1: ΔE = -176 ± 3 kJ/mol  (addition)
- C1=CC(CSC2=CC2)NC1: ΔE = +22 ± 3 kJ/mol  (addition)

* * *

# C1=C(c2ccccc2)C1.CS
- CS[C@@H]1C[C@H]1c1ccccc1: ΔE = -187 ± 3 kJ/mol  (addition)
- CSC1(C2=CC2)C=CC=CC1: ΔE = +64 ± 3 kJ/mol  (addition)
- CSC1C=CC(C2=CC2)=CC1: ΔE = +47 ± 3 kJ/mol  (addition)

* * *

# C[C@@H]1N(N)C[C@H]2CN21
- CC1=NC(C)N(N)C1: ΔE = -115 ± 2 kJ/mol
- CC1=NC(C)CN1N: ΔE = -143 ± 2 kJ/mol
- CC1=NCC2CN12.N: ΔE = -100 ± 2 kJ/mol  (loss of ammonia)

* * *

# CCC1C=CN(CO)N1
- C=O.CCC1CC=NN1: ΔE = +34 ± 3 kJ/mol  (loss of formaldehyde)
- C=O.CCC1C=CNN1: ΔE = +88 ± 3 kJ/mol  (loss of formaldehyde)
- CCC1CC=[N+](CO)[N-]1: ΔE = +44 ± 3 kJ/mol  (hydrogen shift)
- CC[C@@H]1N[C@H]1/C=N\CO: ΔE = +13 ± 3 kJ/mol  ([1,3] shift of a group)
- C=C.OCN1CC=CN1: ΔE = +118 ± 3 kJ/mol  (loss of ethylene)
- CCC(N)/C=C\N=C/O: ΔE = -77 ± 3 kJ/mol

* * *

# C1=C(Cc2ccccc2)C1.O=CO
- OC(O)C1C/C1=C/c1ccccc1: ΔE = -83 ± 2 kJ/mol  (addition)

* * *

# CC1(C)CC(C)(Cl)O1
- CC1=CC(C)(C)O1.Cl: ΔE = +112 ± 2 kJ/mol  (loss of hydrogen chloride)
- C=C(C)CC(C)=O.Cl: ΔE = +25 ± 2 kJ/mol  (loss of hydrogen chloride)
- C=C(C)Cl.CC(C)=O: ΔE = +44 ± 2 kJ/mol  (retro-[2+2] cycloaddition)

* * *

# C1=C(C2CCC2)C1.CCO
- CC(O)C1(C2CCC2)CC1: ΔE = -209 ± 2 kJ/mol  (addition)
- OCC[C@@H]1C[C@H]1C1CCC1: ΔE = -198 ± 2 kJ/mol  (addition)